Calculated reactions (gas phase, no zero-point energy; closed-shell steps only; from a machine-learned potential, ±0.5 kcal/mol)

Reactions of CN(C)/C=C(\[O-])CN

| product | barrier (kcal/mol) | kind |
|---|---|---|
| CN(C)/C=C(\O)[CH-]N | 55 | [1,3] hydrogen shift |
| C=NC.[CH-]=C(O)CN | 77 |  |

Reactions of CS/C=C(\N)O

| product | barrier (kcal/mol) | kind |
|---|---|---|
| CS/C=C(\[NH3+])[O-] | 40 | [1,3] hydrogen shift |
| C.N=C(O)C=S | 64 | loss of methane |
| CSC=C=N.O | 65 | loss of water |